Calculated reaction energies (gas phase, electronic energies; products apart; from a machine-learned potential, ±0.6 kcal/mol)

N/C=C/[C:4]#C[CH2:3][O:2][CH3:1]>>N/C=C/[CH:4]=C=[CH2:3].[CH2:1]=[O:2]
broken C1–H5, O2–C3; formed C4–H5
ΔE = +9.1 kcal/mol

CO[CH2:1]C#C/C=[CH:2]/N>>CO[CH:1]=C=C=C[CH2:2]N
broken C1–H3; formed C2–H3
ΔE = +11.1 kcal/mol

C[O:1][CH2:2]C#C/C=[CH:3]/N>>C[O:1][CH:3](N)C=C=C=[CH2:2]
broken O1–C2; formed O1–C3
ΔE = +9.1 kcal/mol

COC[C:1]#C/C=C/[NH2:2]>>COC[CH:1]=C=CC=[NH:2]
broken N2–H3; formed C1–H3
ΔE = -0.9 kcal/mol